Calculated reactions, lowest barriers found (gas phase, no zero-point energy; products apart; machine-learned potential)

CCN1OCC1=C=S

| product | barrier (kJ/mol) | reaction energy (kJ/mol) | kind |
|---|---|---|---|
| CC/N=C1/COC1=S | 92 ± 9 | -245 ± 2 | [1,3] shift of a group |
| C=O.CCN=C=C=S | 126 ± 9 | -53 ± 9 | retro-[2+2] cycloaddition |
| C/C=N/OCC#CS | 164 ± 2 | -41 ± 2 |  |